Isomers by computed energy, kcal/mol (gas phase, no zero-point energy; best shapes found)

O=C1ON=C1C1CS1 < O=C1SCC2ON=C12 < O=C=C(N=O)C1CS1 < O=C/C(=C\C=S)N=O < O=C=C=CSCN=O < O=C=C([N-]O)C1=[S+]C1
0.0, 5.9 ± 0.6, 14.0 ± 0.6, 19.7 ± 2.1, 35.1 ± 0.6, 49.7 ± 0.6

CCC(C)=[OH+] < CCCC=[OH+] < [OH2+]C1CCC1 < CCC1C[OH+]1 < C=C[OH+]CC
0.0, 16.5 ± 0.2, 30.8 ± 0.2, 34.8 ± 0.2, 35.5 ± 0.2

CC#CC(=C=O)C(C)OC < CC=C=C1C(=O)CC1OC < C=C=C=C(C=O)C(C)OC
0.0, 1.3 ± 0.4, 9.9 ± 0.4

CC(=O)OC(CC(N)=O)CC(=O)O < CC(=O)OC(CC(=N)O)CC(=O)O < CC(=O)OC(/C=C(\N)O)CC(=O)O < CC(=O)OC1C=C(N)OC(O)(O)C1 < C[C@]1(O)OC(N)=C[C@H](CC(=O)O)O1
0.0, 12.0 ± 0.9, 18.7 ± 0.9, 28.4 ± 0.9, 29.4 ± 0.9

C=C1C(C)=C(O)CC1C < CC1=C(C(C)C)CC1=O < C=C(C(C)=C=O)C(C)C < C/C(=C1\CC1=O)C(C)C
0.0, 11.7 ± 0.4, 15.7 ± 0.4, 42.2 ± 0.4

C=C(C)C(CC(=O)O)OC(C)=O < CC(=O)OC/C(C)=C\CC(=O)O < CC(=O)OC/C(C)=C/CC(=O)O < C=C1CC(O)(O)CC1OC(C)=O < C=C(C)C(O)CC(=O)OC(C)=O < C=C1CO[C@H](C)O[C@H]1CC(=O)O < C=C(C)[C@H]1C=C(O)O[C@](C)(O)O1
0.0, 0.9 ± 0.5, 1.7 ± 0.5, 9.7 ± 0.5, 12.8 ± 0.5, 19.7 ± 0.5, 29.8 ± 0.5